Easiest reactions found, calculated (gas phase, no zero-point energy; reactants and products apart; closed-shell steps only; from a machine-learned potential, ±0.7 kcal/mol)

Reactions of CCN(OC)C(=S)OC(C)=O
→ C=C=O.CCN(OC)C(=O)S: barrier 37.9 kcal/mol, ΔE = 22.5 kcal/mol  (loss of ketene)
→ C=O.CC/N=C(/S)OC(C)=O: barrier 39.5 kcal/mol, ΔE = -13.5 kcal/mol  (loss of formaldehyde)
→ C=C.CO/N=C(/S)OC(C)=O: barrier 50.1 kcal/mol, ΔE = 28.1 kcal/mol  (loss of ethylene)
→ C=C=O.CCN(OC)C(O)=S: barrier 58.6 kcal/mol, ΔE = 27.0 kcal/mol  (loss of ketene)

---

Reactions of C[C@]1(F)N[C@H](O)C(=C=O)O1
→ CC1=NC(O)C(=C=O)O1.F: barrier 37.0 kcal/mol, ΔE = 8.4 kcal/mol  (loss of hydrogen fluoride)
→ CC(N)(F)OC(=C=O)C=O: barrier 44.4 kcal/mol, ΔE = -2.1 kcal/mol
→ CC(F)(NC=O)OC#CO: barrier 49.1 kcal/mol, ΔE = 30.3 kcal/mol
→ CC1(F)N=CC(=C=O)O1.O: barrier 50.5 kcal/mol, ΔE = 6.3 kcal/mol  (loss of water)
→ C/C(F)=N\C(O)C(=O)C=O: barrier 53.3 kcal/mol, ΔE = -4.9 kcal/mol
→ C=C(F)NC(O)C(=O)C=O: barrier 57.4 kcal/mol, ΔE = 4.5 kcal/mol
→ C/C(F)=N/C(O)C(=O)C=O: barrier 58.8 kcal/mol, ΔE = -6.8 kcal/mol

---

Reactions of ClCC1C=CCC1.O=COO
→ ClC[C@H]1CC[C@@H]2O[C@H]12.O=CO: barrier 16.7 kcal/mol, ΔE = -51.8 kcal/mol
→ OOCO[C@H]1C=CC[C@@H]1CCl: barrier 53.2 kcal/mol, ΔE = 8.6 kcal/mol  (addition)

---

Reactions of C=C(C)C1C=CCC1.NN
→ CC(C)(NN)C1C=CCC1: barrier 50.3 kcal/mol, ΔE = -21.0 kcal/mol  (addition)

---

Reactions of CCCC(CC)OC=N
→ CC/C=C/CC.NC=O: barrier 47.6 kcal/mol, ΔE = 5.2 kcal/mol
→ C#N.CCCC(O)CC: barrier 71.8 kcal/mol, ΔE = 14.1 kcal/mol  (loss of hydrogen cyanide)
→ CCCC(O)CC.[C-]#[NH+]: barrier 80.2 kcal/mol, ΔE = 29.3 kcal/mol
→ CCCCCC.N=C=O: barrier 83.9 kcal/mol, ΔE = -6.0 kcal/mol  (loss of isocyanic acid)
→ CC[C@H]1C[C@H](C)[C@@H](N)O1: barrier 93.7 kcal/mol, ΔE = -6.0 kcal/mol
→ CCC[C@H]1CC[C@@H](N)O1: barrier 95.5 kcal/mol, ΔE = -4.7 kcal/mol

---

Reactions of CC(=S)C1=CCCCC1C
→ C[C@H]1CCCC[C@@]12CC2=S: barrier 66.3 kcal/mol, ΔE = 21.0 kcal/mol
→ C.CC(=S)C1=CCCC=C1: barrier 81.2 kcal/mol, ΔE = 18.6 kcal/mol  (loss of methane)
→ C=C[C@H](C)[C@@H](C=C)C(C)=S: barrier 92.5 kcal/mol, ΔE = 27.5 kcal/mol